Loss of acetaldehyde: 12 computed examples (gas phase, electronic energies; products apart; closed-shell steps only; machine-learned potential, ±0.6 kcal/mol)

(reaction energy; kcal/mol)
- C=CO[C@H](S)[C@@H](C)Br → C/C(Br)=C\S.CC=O: 6.2
- CC(=O)C/C(C)=C\CF → C=C(C)/C=C/F.CC=O: 25.7
- CC(=O)N(N)C(C)O → CC(=O)NN.CC=O: 14.5
- C#CC(O)(CS)OC=C → C#CC(=O)CS.CC=O: 0.0
- CSOC(C)ON → CC=O.CSON: 13.6
- CC(=O)N(N)C(C)O → C/C(O)=N\N.CC=O: 25.7
- C=COC(/C=C/Br)CC → CC=O.CCC=C=CBr: 17.7
- C[C@H](O)O[C@@H](O)N(C)N → CC=O.CN(N)C(O)O: 14.4
- C=CO[C@H](S)[C@@H](C)Br → CC(Br)C=S.CC=O: 5.5
- C=CO/C(N)=C(/O)OC → CC=O.COC(O)=C=N: 24.6
- C#CCN(CC)C(C)=O → C#CC/N=C/C.CC=O: 34.5
- C=C(S)[C@H](C)[C@@H](C)O → C/C=C(/C)S.CC=O: 12.6